Lowest calculated barriers found (electronic energies, gas phase; relative to separate molecules; products apart, ions in contact)

# C[C@]1(Cl)[C@H]2CN21

| product | reaction energy (eV) | barrier (eV) |
|---|---|---|
| C=N/C=C(\C)Cl | -1.08 ± 0.02 | 1.55 ± 0.02 |
| C=C/N=C(/C)Cl | -1.40 ± 0.02 | 1.73 ± 0.02 |
| CC1=NCC1Cl | -0.97 ± 0.02 | 2.04 ± 0.02 |

# C=CC(=C=CCO)CO

| product | reaction energy (eV) | barrier (eV) |
|---|---|---|
| C#CC(C=C)CO.C=O | 1.05 ± 0.02 | 2.11 ± 0.02 |
| C=C/C(=C\C=C\O)CO | -0.84 ± 0.02 | 2.75 ± 0.02 |
| OCC1=CCC(CO)=C1 | -1.39 ± 0.02 | 2.78 ± 0.02 |
| OCC=C=C1CCOC1 | -0.25 ± 0.02 | 3.29 ± 0.02 |
| C=C=C(C=C)CO.C=O | 0.86 ± 0.02 | 3.30 ± 0.02 |

# CPC1C=CC1=C=O

| product | reaction energy (eV) | barrier (eV) |
|---|---|---|
| CP/C=C/C=C=C=O | -0.05 ± 0.03 | 1.37 ± 0.03 |
| C=P.O=C=C1C=CC1 | 1.33 ± 0.02 | 2.16 ± 0.02 |
| O=C=C1[C@H]2CP[C@@H]1C2 | -0.49 ± 0.02 | 2.47 ± 0.09 |
| CPC(=O)C1=CC=C1 | 1.13 ± 0.03 | 2.67 ± 0.02 |
| CPC1=CC=C1C=O | 1.01 ± 0.02 | 2.98 ± 0.03 |

# CC1(C=C=S)CCCS1

| product | reaction energy (eV) | barrier (eV) |
|---|---|---|
| CC1(/C=C/[S-])CCC=[S+]1 | 1.39 ± 0.09 | 1.70 ± 0.03 |
| C#CS.C=C1CCCS1 | 1.69 ± 0.03 | 2.36 ± 0.03 |

# C=C1OC(=O)[C@H]1[C@@H](C)CC

| product | reaction energy (eV) | barrier (eV) |
|---|---|---|
| C=C=CC(C)CC.O=C=O | -0.01 ± 0.02 | 2.20 ± 0.02 |
| C/C=C/C.C=C1C=C(O)O1 | 2.40 ± 0.02 | 3.32 ± 0.02 |

# CCCC(O)C(=N)Br

| product | reaction energy (eV) | barrier (eV) |
|---|---|---|
| Br.CCCC(O)C#N | 0.42 ± 0.03 | 1.48 ± 0.02 |
| Br.N=C1CCCC1O | 0.28 ± 0.03 | 2.77 ± 0.02 |
| C=CC.N/C(Br)=C/O | 1.49 ± 0.02 | 2.78 ± 0.02 |
| CC/C=C/C(=N)Br.O | 0.50 ± 0.02 | 3.44 ± 0.02 |

# C1=C2CP12.FC1(Cl)COC1

| product | reaction energy (eV) | barrier (eV) |
|---|---|---|
| F[C@]1(Cl)CO[C@H]1[C@@H]1C=PC1 | -2.95 ± 0.03 | 1.26 ± 0.03 |
| F[C@]1(Cl)CO[C@]2(C=PC2)C1 | -3.85 ± 0.03 | 1.83 ± 0.09 |

# C=C(O)/C=N/C.CB1CC=CC1

| product | reaction energy (eV) | barrier (eV) |
|---|---|---|
| CB1C[C@H]2CC(O)=CN(C)[C@H]2C1 | -1.18 ± 0.04 | 1.40 ± 0.04 |

# CC(=S)C(=C=S)N(N)P

| product | reaction energy (eV) | barrier (eV) |
|---|---|---|
| CC(=S)C#CS.NN=P | 1.20 ± 0.03 | 1.74 ± 0.03 |
| CC(=S)C#C[S-].[NH2+]=NP | 1.31 ± 0.03 | 1.77 ± 0.03 |
| NN(P)/C(C=S)=C1/CS1 | 0.36 ± 0.03 | 1.79 ± 0.03 |
| C/C(S)=C1\C(=S)PN1N | -0.43 ± 0.03 | 1.80 ± 0.03 |
| CC(=S)C(=C=S)N([NH3+])[PH-] | 1.91 ± 0.03 | 2.08 ± 0.03 |

# CC(=C=N)OCO

| product | reaction energy (eV) | barrier (eV) |
|---|---|---|
| C=O.CC(=O)C=N | -0.34 ± 0.02 | 1.75 ± 0.02 |
| CC#CN.O=CO | -0.15 ± 0.02 | 2.14 ± 0.02 |
| C=O.CC(O)=C=N | 0.76 ± 0.02 | 2.20 ± 0.02 |
| CC1(OCO)C=N1 | 0.30 ± 0.02 | 2.83 ± 0.02 |

# [BH3-][O+](COC)CC(=C)C

| product | reaction energy (eV) | barrier (eV) |
|---|---|---|
| BOCC(=C)C.COC | -1.06 ± 0.03 | 2.13 ± 0.03 |

# C=C(Cl)C(C)(C)C(=N)CC

| product | reaction energy (eV) | barrier (eV) |
|---|---|---|
| CC(C)=C(C)Cl.CCC#N | 0.07 ± 0.03 | 1.83 ± 0.03 |
| C#CC(C)(C)C(=N)CC.Cl | 1.33 ± 0.03 | 2.98 ± 0.03 |
| CC(C)=C(C)Cl.CC=C=N | 1.26 ± 0.03 | 2.98 ± 0.03 |
| C=C(Cl)C(C)(C)/C(N)=C/C | 0.06 ± 0.03 | 3.02 ± 0.03 |
| CC[C@]12NC[C@@]1(Cl)C2(C)C | 0.99 ± 0.03 | 3.06 ± 0.09 |
| CCC1=NC(C)(Cl)C1(C)C | -0.03 ± 0.03 | 3.85 ± 0.03 |
| CCC1=NCC(Cl)C1(C)C | -0.79 ± 0.03 | 4.06 ± 0.03 |
| C[C@H]1C(=N)C(C)(C)[C@@]1(C)Cl | -0.11 ± 0.03 | 4.20 ± 0.03 |
| C=C(Cl)C(C)(C)C#N.CC | 0.24 ± 0.03 | 4.33 ± 0.03 |
| C=C(Cl)C(C)C.CCC#N | 0.16 ± 0.03 | 4.46 ± 0.09 |